Calculated reactions (gas phase, electronic energies; closed-shell steps only; machine-learned potential)

N[NH:3]C(=O)C1C[C:2]1=[CH2:1] → N[N:3]1C(=O)[C@@H]2C[C@@:2]21[CH3:1] (rearrangement): broken N3-H4; formed C1-H4, C2-N3; barrier 62.7 ± 2.1 kcal/mol

NNC([CH:3]1C[C:2]1=[CH2:1])=[O:4] → NN/C(=[CH:3]\C[C:2]#[CH:1])[OH:4] (rearrangement): broken C1-H5, C2-C3; formed O4-H5; barrier 64.8 ± 0.6 kcal/mol

C=C1C[CH:1]1C(NN)=[O:2] → C=C1C/[C:1]1=C(\NN)[OH:2] ([1,3] hydrogen shift): broken C1-H3; formed O2-H3; barrier 67.3 ± 0.6 kcal/mol

NN[C:3](C1C(=[CH2:1])[CH2:2]1)=[O:4] → NN[C@H:3]1[C@H]2C(=[CH:2]2)[CH2:1][O:4]1 (rearrangement): broken C2-H5; formed C1-O4, C3-H5; barrier 98.5 ± 0.6 kcal/mol